Lowest calculated barriers found (gas phase, electronic energies; reactants and products apart)

C=C(C)C1=CCC1

| product | barrier (kcal/mol) | reaction energy (kcal/mol) | kind |
|---|---|---|---|
| C=CC(=C)C(=C)C | 36.5 ± 0.3 | -5.0 ± 0.3 | ring opening |
| CC1=C2CCC2C1 | 58.0 ± 0.3 | 31.9 ± 0.3 | ring closure (ring of 4) |
| CC(C)=C1C=CC1 | 79.9 ± 0.3 | 2.5 ± 0.3 | [1,5] hydrogen shift |
| C#CC(=C)C.C=C | 80.7 ± 2.0 | 35.1 ± 0.3 | retro-[2+2] cycloaddition |
| CC(C)=C1[C@H]2C[C@@H]12 | 81.9 ± 0.3 | 26.7 ± 0.3 |  |

COCC1C=C(CC(=O)O)C1

| product | barrier (kcal/mol) | reaction energy (kcal/mol) | kind |
|---|---|---|---|
| C=C(/C=C\COC)CC(=O)O | 40.4 ± 0.5 | -4.8 ± 0.5 | ring opening |
| COCC1C=C(C)C1.O=C=O | 76.2 ± 0.4 | -5.0 ± 0.5 | loss of carbon dioxide |
| COC[C@@H]1C[C@@H]2CC(=O)O[C@@H]12 | 80.7 ± 0.5 | 14.6 ± 0.4 |  |

C=C=CNN.OC(S)=C=S

| product | barrier (kcal/mol) | reaction energy (kcal/mol) | kind |
|---|---|---|---|
| C=CC(NN)C(=S)C(O)=S | 6.5 ± 0.7 | -57.3 ± 0.7 | addition |